Calculated reaction path (gas phase, no zero-point energy; from a machine-learned potential, ±0.6 kcal/mol)

C/C=C(/C)C(C)(N)N → C/C=C(/C)C(C)=N.N (loss of ammonia)

Reactant (Å):
C 1.89 -1.41 0.82
C 0.93 -1.41 -0.33
C -0.02 -0.53 -0.67
C -0.90 -0.83 -1.86
C -0.33 0.74 0.11
C -1.09 0.39 1.39
N -1.11 1.66 -0.75
N 0.91 1.41 0.50
H 1.82 -2.36 1.35
H 1.71 -0.59 1.51
H 2.91 -1.32 0.46
H 1.01 -2.28 -0.98
H -0.61 -1.77 -2.31
H -1.95 -0.91 -1.56
H -0.84 -0.04 -2.61
H -1.33 1.29 1.95
H -0.50 -0.27 2.02
H -2.03 -0.12 1.14
H -1.32 2.49 -0.21
H -2.00 1.25 -0.99
H 1.39 1.70 -0.34
H 0.68 2.26 1.02

Transition state (Å), 56.6 kcal/mol above it:
C 2.17 -1.42 0.51
C 0.99 -1.46 -0.40
C -0.02 -0.59 -0.55
C -1.13 -0.91 -1.52
C -0.19 0.67 0.29
C -1.22 0.44 1.39
N -0.75 1.82 -0.72
N 0.99 1.36 0.65
H 2.12 -2.25 1.21
H 2.23 -0.48 1.04
H 3.09 -1.56 -0.07
H 0.93 -2.35 -1.03
H -1.08 -1.95 -1.83
H -2.11 -0.73 -1.09
H -1.06 -0.31 -2.44
H -1.45 1.39 1.89
H -0.78 -0.24 2.12
H -2.14 0.00 1.02
H -1.51 2.35 -0.30
H -0.98 1.58 -1.68
H 0.31 2.20 -0.39
H 0.85 1.79 1.56

Product (Å), at 3.1 kcal/mol:
C 2.46 -1.27 0.33
C 1.12 -1.50 -0.30
C -0.03 -0.84 -0.09
C -1.30 -1.26 -0.78
C -0.13 0.31 0.84
C -1.40 0.41 1.65
N -0.80 2.12 -1.82
N 0.81 1.17 0.90
H 2.93 -2.22 0.57
H 2.39 -0.65 1.22
H 3.12 -0.75 -0.37
H 1.07 -2.33 -1.00
H -1.10 -2.07 -1.48
H -2.05 -1.61 -0.07
H -1.72 -0.42 -1.33
H -1.32 1.21 2.39
H -1.61 -0.53 2.17
H -2.24 0.61 0.99
H -0.96 3.07 -1.51
H -0.66 2.17 -2.82
H 0.07 1.83 -1.40
H 0.59 1.89 1.59

Changing bonds at start, saddle and product (Å; atoms numbered as listed): C5–N7 1.48, 1.63, 3.29; N8–H21 1.01, 1.51, 2.50; N7–H21 2.54, 1.17, 1.01